Isomers by computed energy, kcal/mol (gas phase, electronic energies; best shapes found; from a machine-learned potential, ±0.8 kcal/mol)

| isomer | energy |
|---|---|
| N=C1CC2(CCN2)C(=O)C1=S | 0.0 |
| C=NC(=C)C(=O)C(=S)C(=C)N | 6.6 |
| C=C(N)C(=S)C(=O)C1=NCC1 | 9.4 |
| NC12CC34CCN3[S+]1C2=C4[O-] | 57.0 |